Calculated reaction path (gas phase, electronic energies; ±3 kJ/mol)

O=C(/C=C/C(O)Br)C(F)(F)F → Br.O=C/C=C/C(=O)C(F)(F)F (loss of hydrogen bromide)

Reactant (Å):
C -1.2 1.4 -1.2
O -2.2 2.2 -0.7
C -0.9 0.3 -0.2
C 0.3 -0.1 0.1
C 0.5 -1.2 1.1
O -0.4 -1.8 1.6
Br -1.9 0.5 -2.9
C 2.0 -1.6 1.3
F 2.6 -0.5 1.7
F 2.1 -2.5 2.3
F 2.5 -2.0 0.2
H -0.3 1.9 -1.6
H -2.3 2.9 -1.4
H -1.8 -0.1 0.3
H 1.2 0.3 -0.4

Transition state (Å), 125 kJ/mol above it:
C -1.2 1.4 -0.9
O -2.3 2.0 -1.0
C -1.0 0.4 0.1
C 0.3 -0.1 0.2
C 0.5 -1.2 1.3
O -0.4 -1.6 2.0
Br -1.5 1.3 -3.7
C 1.9 -1.7 1.4
F 2.8 -0.6 1.6
F 2.1 -2.6 2.3
F 2.3 -2.2 0.2
H -0.4 1.8 -1.5
H -2.4 2.3 -2.0
H -1.8 0.1 0.7
H 1.1 0.2 -0.4

Product (Å), at +26 kJ/mol:
C -1.3 0.9 -1.1
O -2.4 1.4 -1.3
C -1.0 0.2 0.1
C 0.2 -0.3 0.3
C 0.6 -1.0 1.6
O -0.2 -1.3 2.4
Br -1.6 2.8 -4.2
C 2.0 -1.5 1.7
F 2.8 -0.4 1.7
F 2.3 -2.2 2.8
F 2.4 -2.2 0.6
H -0.5 1.1 -1.8
H -2.2 2.3 -3.0
H -1.8 0.0 0.9
H 1.0 -0.1 -0.4

Bond lengths, start to saddle to product (Å; atoms in order): C1-Br7 1.99, 2.79, 3.64; O2-H13 0.96, 1.01, 1.93; Br7-H13 2.92, 2.18, 1.43